Calculated reaction energies (electronic energies, gas phase; products apart; machine-learned potential, ±2 kJ/mol)

FC1OCSCO1

| product | reaction energy (kJ/mol) |
|---|---|
| C=O.C=S.O=CF | 148 |
| COC(F)OC=S | 24 |